Easiest reactions found, calculated (gas phase, no zero-point energy; relative to the pair in contact; products in contact; from a machine-learned potential, ±1.8 kJ/mol)

reaction, barrier, reaction energy (kJ/mol)
CSCC#N.[Cl-] -> CCl.N#CC[S-] | 141 | 100
CSCC#N.[Cl-] -> CSC=C=N.[Cl-] | 153 | 92
CSCC#N.[Cl-] -> C[S-].N#CCCl | 162 | 147
CSCC#N.[Cl-] -> CSCCl.[C-]#N | 223 | 149
N#CCCc1ccccc1.[Cl-] -> ClCCc1ccccc1.[C-]#N | 221 | 151
N#CCc1ccncc1.[Cl-] -> ClCc1ccncc1.[C-]#N | 213 | 162
N#CCc1ccncc1.[Cl-] -> C=C1C=CN=CC1Cl.[C-]#N | 321 | 285
N#CCC=O.[Cl-] -> O=CCCl.[C-]#N | 189 | 156
N#CCC=O.[Cl-] -> CC#N.[C-]#[O+].[Cl-] | 195 | 6
N#CCC=O.[Cl-] -> C=C[O-].N#CCl | 300 | 244
CCCC#N.[Cl-] -> CCCCl.[C-]#N | 215 | 157
CCCC#N.[Cl-] -> C#N.C=CC.[Cl-] | 321 | 91
CCCC#N.[Cl-] -> C=C.CC#N.[Cl-] | 340 | 102
CCCC#N.[Cl-] -> CCCl.[CH2-]C#N | 383 | 226
C[Si](C)(C)CC#N.[Cl-] -> C[Si](C)(C)CCl.[C-]#N | 226 | 177
C[Si](C)(C)CC#N.[Cl-] -> C.C[Si](C)(Cl)[CH-]C#N | 252 | 39